Calculated reactions (electronic energies, gas phase; reactants and products apart; closed-shell steps only)

C[C@@H]1[C@@H:1]2[C@@H:2](N)[CH2:3][C@:4]12C → CC(/[CH:1]=[CH:2]/N)[C:4](C)=[CH2:3] (rearrangement): broken C1–C4, C2–C3; reaction energy -13.9 ± 0.6 kcal/mol, Ea = 59.1 ± 2.1 kcal/mol

C[C@H]1[C@H]2[C@H](N)[CH2:1][C@:2]21[CH3:3] → C[C@H]1[C@@H]([C@H](N)[CH3:1])[C:2]1=[CH2:3] (rearrangement): broken C1–C2, C3–H4; formed C1–H4; reaction energy +5.5 ± 0.6 kcal/mol, Ea = 104.9 ± 0.6 kcal/mol

ClC/C(=N/[CH3:1])[CH2:2][Br:3] → ClCC(N=[CH2:1])=[CH2:2].[BrH:3] (loss of hydrogen bromide): broken C1–H4, C2–Br3; formed Br3–H4; reaction energy +19.4 ± 0.5 kcal/mol, Ea = 51.3 ± 0.5 kcal/mol

C[Si:1]1(C[OH:2])O[NH:3]1.OC[C:5]1([CH3:4])P[O:6]1 → C[Si:1](C[OH:2])(O[NH2:3])[O:6]P[C:5](CO)=[CH2:4] (two become one): broken Si1–N3, O2–H7, C4–H8, C5–O6; formed Si1–O6, O2–H8, N3–H7; reaction energy -67.1 ± 0.8 kcal/mol, Ea = 7.3 ± 0.8 kcal/mol

C[C:3]1(CO)P[O:4]1.C[Si:1]1(CO)N[O:2]1 → C[Si@@:1]1(CO)N[O:2][C@@:3](C)(CO)P[O:4]1 (two become one): broken Si1–O2, C3–O4; formed Si1–O4, O2–C3; reaction energy -61.2 ± 0.8 kcal/mol, Ea = 7.4 ± 0.8 kcal/mol

C[C:3]1(CO)P[O:4]1.C[Si:1]1(CO)O[NH:2]1 → C[Si@@:1]1(CO)O[NH:2][C@@:3](C)(CO)P[O:4]1 (two become one): broken Si1–N2, C3–O4; formed Si1–O4, N2–C3; reaction energy -82.2 ± 0.8 kcal/mol, Ea = 13.6 ± 0.9 kcal/mol

CC1(CO)P[O:3]1.C[Si:1]1(CO)N[O:2]1 → C[C@]1(CO)P[O+:3]1[Si@:1](C)(CO)N[O-:2] (two become one): broken Si1–O2; formed Si1–O3; reaction energy +17.0 ± 0.9 kcal/mol, Ea = 27.3 ± 0.9 kcal/mol

CC(F)=[C:1]=C1[NH:2][CH:3]1C → C/C(F)=[C:1]1\C(=[NH:2])[CH:3]1C ([1,3] shift of a group): broken N2–C3; formed C1–C3; reaction energy -13.1 ± 0.6 kcal/mol, Ea = 39.2 ± 2.1 kcal/mol

CC(F)=C=[C:1]1N[CH:2]1C → CC(F)=C=[C-:1]/[NH+]=[CH:2]\C (ring opening): broken C1–C2; reaction energy +21.0 ± 0.6 kcal/mol, Ea = 42.3 ± 2.1 kcal/mol

CC1C(=C=[C:1](C)[F:2])[NH:3]1 → CC1C(C#[C:1]C)=[N:3]1.[FH:2] (loss of hydrogen fluoride): broken C1–F2, N3–H4; formed F2–H4; reaction energy +5.7 ± 0.6 kcal/mol, Ea = 46.2 ± 0.6 kcal/mol

CC1[C:2](=C=C(F)[CH3:1])[NH:3]1 → CC([C:2]#CC(F)=[CH2:1])[NH2:3] (rearrangement): broken C1–H4, C2–N3; formed N3–H4; reaction energy -18.9 ± 0.6 kcal/mol, Ea = 54.5 ± 0.6 kcal/mol

CC1NC1=C=[C:2]([CH3:1])[F:3] → CC1NC1=C=[C:2]=[CH2:1].[FH:3] (loss of hydrogen fluoride): broken C1–H4, C2–F3; formed F3–H4; reaction energy +20.5 ± 0.6 kcal/mol, Ea = 64.6 ± 0.6 kcal/mol